Reactions found by calculation (electronic energies, gas phase; products apart; closed-shell steps only; machine-learned potential)

reactant: C(c1ccc(-c2cccs2)[nH:1]1)=[CH2:2]
product: C1=C/C(=C/[CH3:2])[N:1]=C1c1cccs1
bonds: broken N1-H3; formed C2-H3
barrier: 51.1 ± 0.9 kcal/mol
reaction energy: 6.5 ± 0.8 kcal/mol


reactant: c1c[cH:1][c:2]([SH:3])[nH]1
product: C1=C[C@H:1]2[C@@H:2](N1)[S:3]2
bonds: broken S3-H4; formed C1-S3, C2-H4
barrier: 45.6 ± 0.4 kcal/mol
reaction energy: 19.2 ± 0.4 kcal/mol

reactant: Sc1cc[cH:2][nH:1]1
product: SC1=[N:1][CH2:2]C=C1
bonds: broken N1-H3; formed C2-H3
barrier: 49.5 ± 0.4 kcal/mol
reaction energy: 11.6 ± 0.4 kcal/mol

reactant: S[c:1]1ccc[nH:2]1
product: S[CH:1]1C=CC=[N:2]1
bonds: broken N2-H3; formed C1-H3
barrier: 51.4 ± 0.4 kcal/mol
reaction energy: 17.5 ± 0.4 kcal/mol

reactant: c1c[cH:1][nH]c1[SH:2]
product: C1=C[CH2:1]NC1=[S:2]
bonds: broken S2-H3; formed C1-H3
barrier: 75.8 ± 0.4 kcal/mol
reaction energy: 1.7 ± 0.4 kcal/mol


reactant: CC(=O)Nc1cc[c:1]([C:2](=O)[OH:3])[nH]1
product: CC(=O)Nc1cc[cH:1][nH]1.O=[C:2]=[O:3]
bonds: broken C1-C2, O3-H4; formed C1-H4
barrier: 62.2 ± 0.8 kcal/mol
reaction energy: 1.2 ± 0.8 kcal/mol

reactant: CC(=O)[NH:2]c1ccc(C(=O)O)[nH:1]1
product: C/C([O-])=[N:2]/C1=CC=C(C(=O)O)[NH2+:1]1
bonds: broken N2-H3; formed N1-H3
barrier: 78.4 ± 0.8 kcal/mol
reaction energy: 42.4 ± 0.8 kcal/mol

reactant: O=C(O)c1ccc([NH:1][C:2](=O)[CH3:3])[nH]1
product: O=C(O)c1ccc([N:1]=[C:2]=O)[nH]1.[CH4:3]
bonds: broken N1-H4, C2-C3; formed C3-H4
barrier: 86.3 ± 0.8 kcal/mol
reaction energy: 17.8 ± 0.8 kcal/mol